Easiest reactions found, calculated (gas phase, electronic energies; reactants and products apart)

Reactant: C=C1CN(N=O)C1C
Product: C=CC(=C)C/N=N/O
Barrier: 188 ± 2 kJ/mol
Reaction energy: -38 ± 2 kJ/mol

Reactant: C=C1CN(N=O)C1C
Product: C/C=C1\CN=NOC1
Barrier: 198 ± 2 kJ/mol
Reaction energy: -45 ± 2 kJ/mol

Reactant: C=C1CN(N=O)C1C
Product: C=C1CON=NC1C
Barrier: 203 ± 2 kJ/mol
Reaction energy: -52 ± 2 kJ/mol

Reactant: C=C1CN(N=O)C1C
Product: C=C1CN=C1C.N=O
Barrier: 227 ± 3 kJ/mol
Reaction energy: +113 ± 9 kJ/mol

Reactant: C=C1CN(N=O)C1C
Product: C=C1C=NC1C.N=O
Barrier: 237 ± 3 kJ/mol
Reaction energy: +129 ± 9 kJ/mol

Reactant: C=NC(=C)C(C)C(C)=O
Product: C=C=NCO/C(C)=C/C
Barrier: 203 ± 3 kJ/mol
Reaction energy: +108 ± 3 kJ/mol

Reactant: C=NC(=C)C(C)C(C)=O
Product: C=C1NCOC(=C)C1C
Barrier: 203 ± 3 kJ/mol
Reaction energy: +5 ± 3 kJ/mol

Reactant: C=NC(=C)C(C)C(C)=O
Product: C=C1NCOC(C)=C1C
Barrier: 234 ± 3 kJ/mol
Reaction energy: -31 ± 3 kJ/mol

Reactant: C=NC(=C)C(C)C(C)=O
Product: C/N=C1/CC1(C)C(C)=O
Barrier: 266 ± 9 kJ/mol
Reaction energy: +61 ± 3 kJ/mol

Reactant: C=NC(=C)C(C)C(C)=O
Product: C[C@@H]1C2=NCO[C@@]1(C)C2
Barrier: 283 ± 3 kJ/mol
Reaction energy: +207 ± 3 kJ/mol

Reactant: C=NC(=C)C(C)C(C)=O
Product: C=NC(=C)/C(C)=C(/C)O
Barrier: 295 ± 3 kJ/mol
Reaction energy: +14 ± 3 kJ/mol

Reactant: C=NC(=C)C(C)C(C)=O
Product: C#CN=C.C/C=C(\C)O
Barrier: 324 ± 3 kJ/mol
Reaction energy: +225 ± 3 kJ/mol

Reactant: C=C(O)C(C)(Cl)NC
Product: C/N=C(\C)C(C)=O.Cl
Barrier: 158 ± 2 kJ/mol
Reaction energy: +15 ± 2 kJ/mol

Reactant: C=C(O)C(C)(Cl)NC
Product: CNC(C)(Cl)C(C)=O
Barrier: 250 ± 2 kJ/mol
Reaction energy: -47 ± 2 kJ/mol

Reactant: C=C(O)C(C)(Cl)NC
Product: C=C=O.CNC(C)Cl
Barrier: 400 ± 2 kJ/mol
Reaction energy: +70 ± 2 kJ/mol

Reactant: CC(N)C(=N)O.CC=C=C1CS1
Product: C/C=C(\NC(=O)[C@@H](C)N)[C@@H]1CS1
Barrier: 150 ± 4 kJ/mol
Reaction energy: -218 ± 4 kJ/mol

Reactant: CC(N)C(=N)O.CC=C=C1CS1
Product: C/C=C(\NC(=O)[C@@H](C)N)[C@H]1CS1
Barrier: 153 ± 4 kJ/mol
Reaction energy: -222 ± 4 kJ/mol

Reactant: CC(N)C(=N)O.CC=C=C1CS1
Product: C=C/C(=C1/CS1)[C@@](N)(O)[C@@H](C)N
Barrier: 162 ± 4 kJ/mol
Reaction energy: -113 ± 4 kJ/mol

Reactant: OC(S)OC/C=C/Cl
Product: OC/C=C/Cl.OC=S
Barrier: 149 ± 2 kJ/mol
Reaction energy: +31 ± 2 kJ/mol

Reactant: OC(S)OC/C=C/Cl
Product: O=COC/C=C/Cl.S
Barrier: 149 ± 2 kJ/mol
Reaction energy: -16 ± 2 kJ/mol

Reactant: OC(S)OC/C=C/Cl
Product: O.S=COC/C=C/Cl
Barrier: 173 ± 2 kJ/mol
Reaction energy: +17 ± 2 kJ/mol

Reactant: OC(S)OC/C=C/Cl
Product: O=CS.OC/C=C/Cl
Barrier: 188 ± 2 kJ/mol
Reaction energy: +27 ± 2 kJ/mol

Reactant: OC(S)OC/C=C/Cl
Product: C=CCCl.O=C(O)S
Barrier: 196 ± 2 kJ/mol
Reaction energy: -65 ± 2 kJ/mol

Reactant: CN=C(O)O
Product: CNC(=O)O
Barrier: 133 ± 2 kJ/mol
Reaction energy: -84 ± 1 kJ/mol

Reactant: CN=C(O)O
Product: CN=C=O.O
Barrier: 202 ± 2 kJ/mol
Reaction energy: +12 ± 1 kJ/mol

Reactant: CN=C(O)O
Product: C=NC(=O)O.[H][H]
Barrier: 235 ± 1 kJ/mol
Reaction energy: +105 ± 1 kJ/mol